Loss of acetaldehyde, calculated (gas phase, electronic energies; products apart; closed-shell steps only; machine-learned potential)

barrier, reaction energy in kJ/mol
CCOC/C=N/C | C=CNC.CC=O | 221 ± 2 | 23 ± 2
CC[C@H]1O[C@H](C)C1=O | CC=O.CCC1[C]O1 | 350 ± 2 | 286 ± 1
CCOC(F)C(=C=S)CO | CC=O.OC/C(C=S)=C\F | 218 ± 3 | 43 ± 3
CCOCC(=O)CC | C=C(O)CC.CC=O | 257 ± 1 | 54 ± 1